Calculated start, saddle point and product (gas phase, no zero-point energy; machine-learned potential, ±0.02 eV)

COP1NC(=S)CS1 → COP1N=C(S)CS1 ([1,3] hydrogen shift)

Start (Å)
C 1.119 2.374 -0.154
O 0.364 1.267 0.343
P 1.158 -0.153 0.459
N -0.096 -1.023 1.231
C -1.107 -1.622 0.551
S -2.372 -2.387 1.250
C -0.955 -1.480 -0.944
S 0.778 -1.121 -1.367
H 2.123 2.388 0.272
H 1.186 2.327 -1.241
H 0.588 3.274 0.138
H -0.171 -1.036 2.238
H -1.258 -2.396 -1.439
H -1.596 -0.665 -1.279

Saddle point (Å), 1.67 eV above the start
C 1.235 2.418 -0.076
O 0.438 1.321 0.372
P 1.176 -0.132 0.414
N -0.116 -0.961 1.180
C -1.039 -1.539 0.453
S -2.243 -2.175 1.475
C -0.941 -1.533 -1.036
S 0.747 -1.019 -1.477
H 2.231 2.384 0.367
H 1.320 2.405 -1.162
H 0.728 3.325 0.239
H -0.964 -1.376 2.188
H -1.126 -2.524 -1.442
H -1.685 -0.845 -1.436

Product (Å), 0.41 eV from the start
C 1.338 2.453 -0.215
O 0.548 1.369 0.271
P 1.270 -0.093 0.294
N 0.051 -0.851 1.221
C -0.873 -1.438 0.577
S -2.230 -2.217 1.370
C -0.918 -1.503 -0.934
S 0.702 -1.005 -1.558
H 2.339 2.433 0.217
H 1.411 2.415 -1.302
H 0.832 3.368 0.080
H -1.868 -1.826 2.597
H -1.132 -2.515 -1.272
H -1.709 -0.842 -1.289

Changing bonds at start, saddle and product (Å; atoms numbered as listed): N4-H12 1.01, 1.38, 2.56; S6-H12 2.77, 1.67, 1.34